Isomers, calculated energies in kcal/mol (gas phase, no zero-point energy; best shapes found; ±0.6 kcal/mol)

isomer,energy
CNB1CC=C(Cl)S1,0.0
CN1BCC=C(Cl)S1,37.7
CN1[BH-]=CC=C(Cl)[SH+]1,77.6

---

isomer,energy
FCC1(Br)C=NCC1,0.0
F/C=C1\CCNC1Br,2.7
F/C=C1/CCNC1Br,3.4
C=C1[C@@H](Br)NC[C@H]1F,3.8
C=NC(Br)C(=C)CF,21.2

---

isomer,energy
O[C@H]1CO[C@@H](O)C(C=S)=N1,0.0
OC1COC=C(C=S)N1O,27.8
ON1/C(=C\S)[C@H]2OC[C@@H]1O2,35.2
ON1[C@H]2CO[C@H](O2)[C@H]1C=S,35.5
O=CCOC/C(C=S)=N/O,40.8

---

isomer,energy
C[C+]1CCC(C(C)(C)C)C1,0.0
C[C+]1CCCC1C(C)(C)C,0.4
C[C@H]1[CH+]C[C@H](C(C)(C)C)C1,11.8
CC(C)(C)C1CC[CH+]CC1,12.0
C[C@H]1C[CH+][C@H](C(C)(C)C)C1,12.2
C=C(C)C[CH+]CC(C)(C)C,20.0

---

isomer,energy
CNCC1C(=O)CCSC1=O,0.0
CNCOC1=CC(=O)CCS1,13.6
CNCOC1=CC(O)=CCS1,29.5
CNCOC1=C=C(O)CCS1,58.0

---

isomer,energy
N#CC(=O)CS,0.0
N#CC(=S)CO,7.0
N#CC1(S)CO1,23.2
N=C1SC12CO2,45.5